Calculated reactions (gas phase, no zero-point energy; ±0.6 kcal/mol)

COCCC(=O)N=[N+]=[N-]

| product | barrier (kcal/mol) |
|---|---|
| COCCc1nnno1 | 20.5 |
| COCCN=C=O.N#N | 29.1 |
| COCC=C=O.[N-]=[N+]=N | 59.8 |
| COC1CC(=O)N=NN1 | 70.7 |
| COCC/N=N\N=C=O | 76.9 |
| COCC1C(=O)N1N=N | 80.5 |